Calculated reactions, lowest barriers found (electronic energies, gas phase; products apart; closed-shell steps only; from a machine-learned potential)

**CS[Si@H]1S[C@@H](C)C[C@H]1C**
→ C/C=C/[C@@H](C)[Si@H](S)SC: ΔE +61 ± 3 kJ/mol   Ea = 285 ± 3 kJ/mol


**NC1CNCO1**
→ C=NCC=O.N: ΔE +88 ± 2 kJ/mol   Ea = 212 ± 2 kJ/mol  (loss of ammonia)
→ N=CCNCO: ΔE +34 ± 2 kJ/mol   Ea = 226 ± 2 kJ/mol
→ C=NCC(N)O: ΔE +27 ± 2 kJ/mol   Ea = 230 ± 2 kJ/mol
→ N/C=C/NCO: ΔE +46 ± 2 kJ/mol   Ea = 301 ± 2 kJ/mol
→ C1=COCN1.N: ΔE +91 ± 2 kJ/mol   Ea = 308 ± 2 kJ/mol  (loss of ammonia)


**COC(=O)O/C=C\O**
→ COC(=O)OCC=O: ΔE -24 ± 1 kJ/mol   Ea = 181 ± 1 kJ/mol


**CCC=C=C1CSCOC1O**
→ CCCC#CCSCOC=O: ΔE -9 ± 3 kJ/mol   Ea = 168 ± 3 kJ/mol
→ CC/C=C\C(=C\O)CSC=O: ΔE -79 ± 3 kJ/mol   Ea = 199 ± 3 kJ/mol
→ CC/C=C\C(=C/O)CSC=O: ΔE -72 ± 3 kJ/mol   Ea = 205 ± 3 kJ/mol
→ CCC=C=C(C=O)CSCO: ΔE +1 ± 3 kJ/mol   Ea = 209 ± 3 kJ/mol
→ C=C(/C=C/CC)C(O)OC=S: ΔE -29 ± 3 kJ/mol   Ea = 213 ± 3 kJ/mol
→ C=C(C#CCC)C(O)OCS: ΔE +71 ± 3 kJ/mol   Ea = 268 ± 3 kJ/mol
→ CCC=C=CCSCOC=O: ΔE -13 ± 3 kJ/mol   Ea = 329 ± 3 kJ/mol